Lowest calculated barriers found (gas phase, electronic energies; relative to separate molecules; products apart, ions in contact; closed-shell steps only)

OC(O)=C1CO1
- C=C(O)C(=O)O: ΔE = -61 ± 1 kcal/mol, activation energy 23 ± 2 kcal/mol
- O.O=C=C1CO1: ΔE = 20 ± 1 kcal/mol, activation energy 51 ± 1 kcal/mol  (loss of water)

CC1NCC1=C=C=N
- CC1NCC#CC1=N: ΔE = 2 ± 1 kcal/mol, activation energy 48 ± 2 kcal/mol  ([1,3] shift of a group)
- CC1C#CC(=N)CN1: ΔE = 1 ± 1 kcal/mol, activation energy 49 ± 2 kcal/mol  ([1,3] shift of a group)
- C[C@H]1N2C[C@]12C=C=N: ΔE = 3 ± 1 kcal/mol, activation energy 64 ± 1 kcal/mol
- C=CC(=C=C=N)CN: ΔE = -11 ± 1 kcal/mol, activation energy 69 ± 1 kcal/mol
- CC1NC/C1=C\C#N: ΔE = -38 ± 1 kcal/mol, activation energy 70 ± 1 kcal/mol
- CNC(C)C#CC#N: ΔE = -27 ± 1 kcal/mol, activation energy 74 ± 1 kcal/mol

C/C=C(/CC[SiH3])C(=C=O)CC
- CC/C(CC[SiH3])=C1/C(=O)C1C: ΔE = 24 ± 1 kcal/mol, activation energy 68 ± 1 kcal/mol
- C=CC1(CC[SiH3])C(O)=C1CC: ΔE = 41 ± 1 kcal/mol, activation energy 68 ± 1 kcal/mol
- C/C=C(CC[SiH3])\C(C=O)=C/C: ΔE = -5 ± 1 kcal/mol, activation energy 69 ± 1 kcal/mol  ([1,3] hydrogen shift)
- CCC1=C(CC[SiH3])CCC1=O: ΔE = -30 ± 1 kcal/mol, activation energy 70 ± 1 kcal/mol

CC([SiH3])P1C=CNCO1
- C=N/C=C\P(O)C(C)[SiH3]: ΔE = 10 ± 1 kcal/mol, activation energy 49 ± 1 kcal/mol
- C=O.CC([SiH3])/P=C\C=N: ΔE = 50 ± 1 kcal/mol, activation energy 52 ± 1 kcal/mol  (retro-[4+2] cycloaddition)
- C1=POCNC1.CC=[SiH2]: ΔE = 50 ± 1 kcal/mol, activation energy 60 ± 1 kcal/mol
- C1=NCOP=C1.CC[SiH3]: ΔE = 22 ± 1 kcal/mol, activation energy 64 ± 1 kcal/mol

C=CC(C)(C)C(C)[SiH2]C
- C=C[SiH2]C.CC=C(C)C: ΔE = 19 ± 1 kcal/mol, activation energy 55 ± 1 kcal/mol
- C[C@H]1[Si@@H](C)CCC1(C)C: ΔE = -26 ± 1 kcal/mol, activation energy 58 ± 1 kcal/mol
- C/C=[SiH]\C.CC=C(C)C: ΔE = 37 ± 1 kcal/mol, activation energy 63 ± 1 kcal/mol
- C/C=[SiH]/C.CC=C(C)C: ΔE = 37 ± 1 kcal/mol, activation energy 63 ± 1 kcal/mol
- C[SiH2]C1CCCC1(C)C: ΔE = -18 ± 1 kcal/mol, activation energy 98 ± 1 kcal/mol
- C=CC(C)C(C)(C)[SiH2]C: ΔE = 1 ± 1 kcal/mol, activation energy 118 ± 2 kcal/mol

C[Si@H]1C[C@@](C)(ON)OCN1
- C=N[Si@@H](C)C[C@](C)(O)ON: ΔE = 11 ± 1 kcal/mol, activation energy 55 ± 1 kcal/mol
- CC1=C[SiH](C)NCO1.NO: ΔE = 17 ± 1 kcal/mol, activation energy 57 ± 1 kcal/mol
- C/[SiH]=N/COC(C)(C)ON: ΔE = 45 ± 1 kcal/mol, activation energy 90 ± 1 kcal/mol

C[C@]12C=C[C@@]1(NBr)C2
- CC1=CC=C(NBr)C1: ΔE = -48 ± 1 kcal/mol, activation energy 9 ± 1 kcal/mol  (ring opening)

CC(=O)CC(=O)CC/N=C\N
- C=NC(N)OC(=C)CC(C)=O: ΔE = 25 ± 1 kcal/mol, activation energy 52 ± 1 kcal/mol  ([3,3] sigmatropic shift)
- CC(=O)/C=C(/O)CC/N=C\N: ΔE = 1 ± 1 kcal/mol, activation energy 60 ± 1 kcal/mol  ([1,3] hydrogen shift)
- C=NC=N.CC(=O)CC(C)=O: ΔE = 28 ± 1 kcal/mol, activation energy 60 ± 1 kcal/mol
- CC(=O)C/C(O)=C/C/N=C\N: ΔE = 6 ± 1 kcal/mol, activation energy 74 ± 1 kcal/mol  ([1,3] hydrogen shift)
- CC(=O)C=C=O.CC/N=C\N: ΔE = 24 ± 1 kcal/mol, activation energy 89 ± 1 kcal/mol

CP1CC[C@](O)(F)[C@@H]1O
- CP1CCC(=O)C1O.F: ΔE = 8 ± 1 kcal/mol, activation energy 39 ± 1 kcal/mol  (loss of hydrogen fluoride)
- CP1CC=C(O)C1O.F: ΔE = 19 ± 1 kcal/mol, activation energy 44 ± 1 kcal/mol  (loss of hydrogen fluoride)
- CPCCC(O)(F)C=O: ΔE = 15 ± 1 kcal/mol, activation energy 59 ± 1 kcal/mol
- CP1CCC(F)=C1O.O: ΔE = 21 ± 1 kcal/mol, activation energy 82 ± 1 kcal/mol  (loss of water)
- CP1CC=C(F)C1O.O: ΔE = 24 ± 1 kcal/mol, activation energy 85 ± 1 kcal/mol  (loss of water)

CCC(=C=NSC#N)NC
- CC/C(C#N)=[NH+]/C.N#C[S-]: ΔE = -26 ± 1 kcal/mol, activation energy 14 ± 2 kcal/mol  (dissociation)
- C=C.CNC#CNSC#N: ΔE = 42 ± 1 kcal/mol, activation energy 65 ± 1 kcal/mol  (loss of ethylene)

C/C(C#N)=C/Br.N[C@H]1C[C@H]2CN21
- C/C(=C/Br)C(=N)N[C@H]1C[C@H]2CN21: ΔE = -12 ± 1 kcal/mol, activation energy 56 ± 1 kcal/mol  (addition)

O/N=C/C(F)[SiH]1CC1
- ON/C=C(/F)[SiH]1CC1: ΔE = 9 ± 1 kcal/mol, activation energy 58 ± 1 kcal/mol  ([1,3] hydrogen shift)
- N#CC(F)[SiH]1CC1.O: ΔE = -27 ± 1 kcal/mol, activation energy 62 ± 1 kcal/mol  (loss of water)
- F.ON=C=C[SiH]1CC1: ΔE = 17 ± 1 kcal/mol, activation energy 73 ± 1 kcal/mol  (loss of hydrogen fluoride)